Calculated reactions, lowest barriers found (gas phase, electronic energies; reactants and products apart; closed-shell steps only; machine-learned potential)

reaction, barrier, reaction energy (kcal/mol)
CC(=O)/C=C\Cl.c1cc[nH]c1>>CC1=C[C@H](Cl)[C@@H]2NC=C[C@@H]2O1  30.6 ± 0.8  -5.2 ± 0.8
BO.C#CCC(=O)C=C>>C#CCC(=O)C(C)BO  10.6 ± 0.6  -35.6 ± 0.6
BO.C#CCC(=O)C=C>>C#CCC(C=C)OBO  14.5 ± 0.6  -50.1 ± 0.6
BO.C#CCC(=O)C=C>>C#CC/C(O)=C/CBO  37.7 ± 0.6  -26.7 ± 0.6
BO.C#CCC(=O)C=C>>BOC(O)(C=C)CC#C  37.8 ± 0.6  -5.2 ± 0.6
BO.C#CCC(=O)C=C>>CC1C=C(BO)CC1=O  51.9 ± 0.7  -71.5 ± 0.6
BO.C#CCC(=O)C=C>>BOC(C)C(=O)CC#C  52.2 ± 0.6  -15.3 ± 0.6
BO.C#CCC(=O)C=C>>BOC(=C)CC(=O)C=C  53.0 ± 0.6  -28.3 ± 0.6
C=CCCC(O)(C#N)CC>>C=CC/C=C(/C#N)CC.O  71.2 ± 0.7  +10.3 ± 0.7
C=CCCC(O)(C#N)CC>>CC[C@]1(O)CC[C@@H]2CN=C21  71.3 ± 0.7  +20.4 ± 0.7
C=CCCC(O)(C#N)CC>>C=CCC/C(C#N)=C/C.O  71.5 ± 0.7  +8.4 ± 0.7
C=CCCC(O)(C#N)CC>>C=CCCC(=O)CC.[C-]#[NH+]  80.6 ± 0.7  +28.3 ± 0.7
N#CC(O)CC1CC1>>C=CCCC(O)C#N  70.9 ± 2.1  -7.4 ± 0.6
N#CC(O)CC1CC1>>N#C/C=C/C1CC1.O  71.8 ± 0.6  +6.0 ± 0.6
N#CC(O)CC1CC1>>N#C[C@H]1C[C@@H]1CCO  100.7 ± 0.6  -3.7 ± 0.6
C=CC(C)=O.OO>>C/C(O)=C/COO  22.0 ± 0.3  -9.7 ± 0.3
C=CC(C)=O.OO>>CC(=O)C(C)OO  43.5 ± 0.3  -20.8 ± 0.3
O=C(/C=C/OC(F)(F)F)Cc1ccc(Cl)cc1>>FC(F)(F)O/C=C/[C@H]1C=C2C=CC(Cl)=C[C@@H]2O1  84.2 ± 1.2  +37.9 ± 1.2
C=C1NN=C1Cl.SC1CCCS1>>ClC1=NN[C@H]1CS[C@H]1CCCS1  52.1 ± 0.9  -24.2 ± 0.8
CCC(=O)/C=C/C#N>>CCC(O)=C=CC#N  69.5 ± 0.6  +25.9 ± 0.6
CCC(=O)/C=C/C#N>>C/C=C(O)/C=C/C#N  72.9 ± 0.6  +5.8 ± 0.6
CCC(=O)/C=C/C#N>>C[C@H]1C(=O)[C@@H]1CC#N  73.1 ± 0.6  +25.4 ± 0.6
CCC(=O)/C=C/C#N>>C[C@H]1C(=O)[C@H]1C=C=N  98.6 ± 0.6  +51.2 ± 0.6